Calculated relative energies of isomers, kcal/mol (electronic energies, gas phase; best shapes found; machine-learned potential)

OC1=NC=C(Br)C1  0.0
O=C1CC(Br)[C]N1  24.7 ± 2.1
C=C(O)N=C=CBr  37.7 ± 2.1
CC(Br)[C]N=C=O  49.5 ± 2.1
OC1=N[C]C(Br)C1  57.2 ± 2.1

CC(=O)C(=N)C(C)O  0.0
C=CC(N)(O)C(C)=O  2.5 ± 0.6
CC(=O)[C@@]1(N)O[C@H]1C  14.6 ± 0.6
C=C(O)[C@@]1(N)O[C@H]1C  20.3 ± 0.6

O=CNCC(=O)F  0.0
OOC1(F)C=NC1  109.7 ± 0.5
F[C@@]12CN[C@@H]1OO2  116.1 ± 0.5

N=C1C=CC(CCl)=N1  0.0
N#C/N=C\C=C\CCl  11.7 ± 0.6
C=C/C(CCl)=N\C#N  11.8 ± 0.6
ClCC1=CCN=C=N1  42.3 ± 0.6